Easiest reactions found, calculated (electronic energies, gas phase; reactants and products apart; closed-shell steps only; from a machine-learned potential)

Reactant: C[SiH](C)C(=O)C#N
Product: C[SiH](C)C#N.[C-]#[O+]
Barrier: 1.38 ± 0.02 eV
Reaction energy: -0.75 ± 0.02 eV

Reactant: C[SiH](C)C(=O)C#N
Product: C#N.C[Si](C)=C=O
Barrier: 2.74 ± 0.02 eV
Reaction energy: 1.52 ± 0.02 eV

Reactant: C[SiH](C)C(=O)C#N
Product: C[Si](C)=C(O)C#N
Barrier: 2.98 ± 0.02 eV
Reaction energy: 0.85 ± 0.02 eV

Reactant: C[SiH](C)C(=O)C#N
Product: C[Si]1(C)OC1=C=N
Barrier: 3.55 ± 0.03 eV
Reaction energy: 0.83 ± 0.02 eV

Reactant: CC(=O)C(O)Br.N=C/C(O)=C/O
Product: C[C@@](O)([C@@H](O)Br)[C@@](O)(C=N)C=O
Barrier: 0.99 ± 0.04 eV
Reaction energy: -0.60 ± 0.04 eV

Reactant: CC(N)C(=C=S)OC#N
Product: CC(N)C#CSN=C=O
Barrier: 0.91 ± 0.03 eV
Reaction energy: -0.45 ± 0.03 eV

Reactant: CC(N)C(=C=S)OC#N
Product: CC(N)=C=C=S.N=C=O
Barrier: 1.73 ± 0.03 eV
Reaction energy: -1.13 ± 0.03 eV

Reactant: CC(N)C(=C=S)OC#N
Product: N#CO[C@@]1(C=S)C[C@@H]1N
Barrier: 2.07 ± 0.09 eV
Reaction energy: -0.15 ± 0.03 eV

Reactant: CC(N)C(=C=S)OC#N
Product: C=CN.N#COC#CS
Barrier: 2.13 ± 0.03 eV
Reaction energy: 2.04 ± 0.03 eV

Reactant: CC(N)C(=C=S)OC#N
Product: CC1NC(=N)OC1=C=S
Barrier: 2.22 ± 0.03 eV
Reaction energy: -1.19 ± 0.03 eV

Reactant: CC(N)C(=C=S)OC#N
Product: CC(=S)/C(=C/N)OC#N
Barrier: 2.44 ± 0.03 eV
Reaction energy: -1.01 ± 0.03 eV

Reactant: C=C(P)CN(C)OC#CCl
Product: C=C(P)/C=N/C.O=C=CCl
Barrier: 0.62 ± 0.03 eV
Reaction energy: -2.46 ± 0.03 eV

Reactant: C=C(P)CN(C)OC#CCl
Product: C=NCC(=C)P.O=C=CCl
Barrier: 0.64 ± 0.03 eV
Reaction energy: -2.14 ± 0.03 eV

Reactant: C=C(P)CN(C)OC#CCl
Product: C=C(P)CN(C)C(Cl)=C=O
Barrier: 0.93 ± 0.09 eV
Reaction energy: -2.81 ± 0.03 eV

Reactant: C=CC/C([SiH3])=N\O
Product: C=CCC#N.O[SiH3]
Barrier: 1.51 ± 0.02 eV
Reaction energy: -2.30 ± 0.02 eV

Reactant: C=CC/C([SiH3])=N\O
Product: C[C@@H]1C[C@]1([SiH3])N=O
Barrier: 1.85 ± 0.02 eV
Reaction energy: 0.64 ± 0.02 eV

Reactant: C=CC/C([SiH3])=N\O
Product: CC1CC([SiH3])=NO1
Barrier: 2.20 ± 0.02 eV
Reaction energy: -0.74 ± 0.02 eV

Reactant: C=CC/C([SiH3])=N\O
Product: C=CC.[O-][N+]#C[SiH3]
Barrier: 3.06 ± 0.02 eV
Reaction energy: 0.71 ± 0.02 eV

Reactant: C=CC/C([SiH3])=N\O
Product: [SiH3]C1=NOCCC1
Barrier: 3.14 ± 0.02 eV
Reaction energy: -0.42 ± 0.02 eV

Reactant: C=CC/C([SiH3])=N\O
Product: C=CC.ON=C=[SiH2]
Barrier: 3.25 ± 0.02 eV
Reaction energy: 2.24 ± 0.02 eV

Reactant: CC(=N)/C(S)=C(\N)O
Product: C/C(N)=C(\S)C(=N)O
Barrier: 0.24 ± 0.02 eV
Reaction energy: -0.09 ± 0.02 eV

Reactant: CC(=N)/C(S)=C(\N)O
Product: C/C(N)=C(\S)C(N)=O
Barrier: 2.00 ± 0.03 eV
Reaction energy: -0.65 ± 0.02 eV

Reactant: CC(=N)/C(S)=C(\N)O
Product: CC(=N)C(S)C(N)=O
Barrier: 2.19 ± 0.03 eV
Reaction energy: -0.28 ± 0.02 eV

Reactant: C=CC1COC=C1OC
Product: C=C[C@@H]1C[C@@]1(C=O)OC
Barrier: 2.38 ± 0.09 eV
Reaction energy: 0.15 ± 0.02 eV

Reactant: C=CC1COC=C1OC
Product: COC1=COCC12CC2
Barrier: 2.92 ± 0.09 eV
Reaction energy: 0.22 ± 0.02 eV

Reactant: C=CC1COC=C1OC
Product: C=C/C(C)=C(/C=O)OC
Barrier: 2.94 ± 0.02 eV
Reaction energy: -0.34 ± 0.02 eV

Reactant: C=CC1COC=C1OC
Product: C=C[C-]1C[OH+]C=C1OC
Barrier: 3.34 ± 0.02 eV
Reaction energy: 2.80 ± 0.02 eV

Reactant: CO/C=C(\CCCl)N=S
Product: COC1SN=C1CCCl
Barrier: 0.59 ± 0.09 eV
Reaction energy: -0.33 ± 0.09 eV

Reactant: C=C=CN1CN1.CCC(=S)CS
Product: CC/C(=C/S)SC/C=C\N1CN1
Barrier: 1.19 ± 0.04 eV
Reaction energy: -1.48 ± 0.04 eV

Reactant: C=C=CN1CN1.CCC(=S)CS
Product: C=C[CH-][N+]1=NC1.CCC(=S)CS
Barrier: 1.21 ± 0.04 eV
Reaction energy: -0.08 ± 0.04 eV

Reactant: C=C=CN1CN1.CCC(=S)CS
Product: C/C=C(/CS)SC/C=C\N1CN1
Barrier: 1.25 ± 0.04 eV
Reaction energy: -1.46 ± 0.04 eV

Reactant: C/C=C(\Br)ON.NC(N)=C=C=S
Product: C=CC(Br)(ON)C(N)(N)C=C=S
Barrier: 1.55 ± 0.04 eV
Reaction energy: -0.54 ± 0.04 eV

Reactant: C/C=C(\Br)ON.NC(N)=C=C=S
Product: C=CC(Br)(ON)C(S)=C=C(N)N
Barrier: 1.66 ± 0.04 eV
Reaction energy: -0.25 ± 0.04 eV

Reactant: C/C=C(\Br)ON.NC(N)=C=C=S
Product: C[C@@H](C(=C=S)C(=N)N)[C@@H](Br)ON
Barrier: 1.83 ± 0.04 eV
Reaction energy: -1.45 ± 0.04 eV

Reactant: C=CC/C(=N/O)c1ccc(C)cc1
Product: CC1=C[C@@H]2C3=C[C@H]1C[C@H]2C/C3=N/O
Barrier: 2.39 ± 0.04 eV
Reaction energy: 1.24 ± 0.04 eV

Reactant: N#COC1OS1
Product: N#CSOC=O
Barrier: 1.58 ± 0.09 eV
Reaction energy: -1.60 ± 0.02 eV

Reactant: N#COC1OS1
Product: N#COC(=O)S
Barrier: 1.97 ± 0.09 eV
Reaction energy: -1.95 ± 0.02 eV